Calculated reactions, lowest barriers found (electronic energies, gas phase; from a machine-learned potential)

From C/N=C1\C(=S)N(O)[C@H]2O[C@@H]12

| product | reaction energy (kJ/mol) | barrier (kJ/mol) | kind |
|---|---|---|---|
| C=NC1=C(S)N(O)[C@H]2O[C@@H]12 | +59 ± 3 | 169 ± 3 | [1,5] hydrogen shift |
| C/N=C1/CC(=O)N(O)C1=S | -159 ± 3 | 219 ± 9 |  |
| C=N[C@]12S[C@H]1N(O)[C@H]1O[C@H]12 | +69 ± 3 | 281 ± 3 |  |
| CNC1=C2OC2N(O)C1=S | +162 ± 3 | 294 ± 3 | [1,3] hydrogen shift |
| C=NC1=CC(O)N(O)C1=S | -73 ± 3 | 320 ± 3 |  |